Computed reactions and barriers (electronic energies, gas phase; reactants and products apart; from a machine-learned potential)

C=C(N=C=[CH:1]SCC)[PH:2]C → C=C([N+]#C[CH2:1]SCC)[P-:2]C ([1,5] hydrogen shift): broken P2-H3; formed C1-H3; barrier 164 ± 3 kJ/mol, ΔE = 158 ± 9 kJ/mol

CCS[CH:4]=C=[N:3][C:2](PC)=[CH2:1] → CCS[CH2:4]C#[N:3].CP[C:2]#[CH:1] (fragmentation): broken C1-H5, C2-N3; formed C4-H5; barrier 200 ± 3 kJ/mol, ΔE = 32 ± 3 kJ/mol

CCS[CH:2]=C=NC(PC)=[CH2:1] → CCS[CH:2]1[C]N=C(PC)[CH2:1]1 (ring closure (ring of 5)): formed C1-C2; barrier 208 ± 3 kJ/mol, ΔE = 153 ± 9 kJ/mol

CCS[CH:2]=C=NC(PC)=[CH2:1] → CCS[C:2]#C/N=C(/PC)[CH3:1] ([1,5] hydrogen shift): broken C2-H3; formed C1-H3; barrier 219 ± 3 kJ/mol, ΔE = 8 ± 3 kJ/mol

C=C(N=[C:1]=C[S:2][CH2:3][CH3:4])PC → C=C(/N=[CH:1]\C=[S:2])PC.[CH2:3]=[CH2:4] (loss of ethylene): broken S2-C3, C4-H5; formed C1-H5; barrier 224 ± 3 kJ/mol, ΔE = 78 ± 3 kJ/mol

CCS[CH:3]=[C:2]=NC(PC)=[CH2:1] → CCS[C:3]1=[CH:2]N=C(PC)[CH2:1]1 (rearrangement): broken C3-H4; formed C1-C3, C2-H4; barrier 227 ± 3 kJ/mol, ΔE = -130 ± 3 kJ/mol

C[O:3][N:4](C)[OH:5].C[Si:1]1(C)N[CH:2]1Cl → C[N:4]=[O:5].C[Si:1](C)(N[CH2:2]Cl)[O:3]C (exchange): broken Si1-C2, O3-N4, O5-H6; formed Si1-O3, C2-H6; barrier 44 ± 3 kJ/mol, ΔE = -326 ± 3 kJ/mol

CN(O)O[CH3:3].C[Si:1]1(C)N[CH:2]1Cl → CN(O)O[CH2:3][Si:1](C)(C)N[CH2:2]Cl (two become one): broken Si1-C2, C3-H4; formed Si1-C3, C2-H4; barrier 194 ± 3 kJ/mol, ΔE = -189 ± 3 kJ/mol